Isomers, calculated energies in kcal/mol (gas phase, no zero-point energy; best shapes found; ±0.5 kcal/mol)

isomer,energy
CC1CCCCN1,0.0
CCC1CCCN1,5.7
C/C=C/CCCN,17.1